Addition, calculated barrier and reaction energy (gas phase, no zero-point energy; relative to separate molecules; closed-shell steps only; machine-learned potential, ±0.6 kcal/mol)

(barrier, reaction energy; kcal/mol)
CCN1C=NC1.FC12C=C1C2>>CCN1C=N[C@H]1[C@@H]1[C@@H]2C[C@]12F  32  -44
C=CC(=C)C.C=CCS>>C=CCSCC=C(C)C  34  -21
OCS.c1ccoc1>>OCSC1C=CCO1  36  -5
C=CCS.CNC>>CN(C)CCCS  47  -22
C=P.SCc1ccncc1>>C=PC1(CS)C=CN=CC1  47  6
BO.SCS>>[OH2+][BH2-]C(S)S  52  11
C=COC.N#CCS>>COCCN=C=CS  53  8
SCBr.c1cc[nH]c1>>S[C@H](Br)[C@H]1C=CCN1  58  2
C=C(C)CS.C=COC>>C=C(C)[C@H](S)[C@H](C)OC  77  -22
C=CCS.CP(C)C>>CC(CS)CP(C)C  91  -24